Computed reactions, easiest found (electronic energies, gas phase; products apart; from a machine-learned potential, ±2 kJ/mol)

Reactions of N=C(O)CO
- NC(=O)CO: activation energy 149 kJ/mol, reaction energy -53 kJ/mol  ([1,3] hydrogen shift)
- NC1(O)CO1: activation energy 202 kJ/mol, reaction energy +85 kJ/mol
- O.O=C1CN1: activation energy 255 kJ/mol, reaction energy +151 kJ/mol  (loss of water)
- N#CCO.O: activation energy 276 kJ/mol, reaction energy +54 kJ/mol  (loss of water)
- C=O.O.[C-]#[NH+]: activation energy 283 kJ/mol, reaction energy +205 kJ/mol
- O.OC1=NC1: activation energy 338 kJ/mol, reaction energy +184 kJ/mol  (loss of water)
- CO.N=C=O: activation energy 371 kJ/mol, reaction energy +28 kJ/mol  (loss of methanol)
- N=C(O)C=O.[H][H]: activation energy 397 kJ/mol, reaction energy +110 kJ/mol  (loss of hydrogen)

* * *

Reactions of C=CCCC(=N)O
- C=CCCC(N)=O: activation energy 143 kJ/mol, reaction energy -48 kJ/mol  ([1,3] hydrogen shift)
- CC1CCC(=O)N1: activation energy 207 kJ/mol, reaction energy -115 kJ/mol
- C=CCNC(=C)O: activation energy 221 kJ/mol, reaction energy +73 kJ/mol  ([3,3] sigmatropic shift)
- O=C1CCCCN1: activation energy 236 kJ/mol, reaction energy -108 kJ/mol
- CC1CCC(O)=N1: activation energy 263 kJ/mol, reaction energy -66 kJ/mol
- C=CCCC#N.O: activation energy 270 kJ/mol, reaction energy +36 kJ/mol  (loss of water)
- N=C1CCCCO1: activation energy 300 kJ/mol, reaction energy -28 kJ/mol
- OC1=CCCCN1: activation energy 304 kJ/mol, reaction energy -15 kJ/mol
- C=CCC.N=C=O: activation energy 353 kJ/mol, reaction energy +19 kJ/mol  (loss of isocyanic acid)